Calculated reactions, lowest barriers found (gas phase, no zero-point energy; reactants and products apart; ±3 kJ/mol)

reactant: C#CC(C)(C/C=N/O)SC
product: C=C=C(C)C/C=N/O.C=S
reaction energy: 100 kJ/mol
barrier: 176 kJ/mol

reactant: C#CC(C)(C/C=N/O)SC
product: C#CC(C)(CC#N)SC.O
reaction energy: -131 kJ/mol
barrier: 256 kJ/mol

---

reactant: CCCC=C=S.NCC(O)CF
product: CCC/C=C(/S)OC(CN)CF
reaction energy: -65 kJ/mol
barrier: 121 kJ/mol

reactant: CCCC=C=S.NCC(O)CF
product: CCC/C=C(/S)[C@@H](F)[C@H](O)CN
reaction energy: -111 kJ/mol
barrier: 238 kJ/mol

reactant: CCCC=C=S.NCC(O)CF
product: CCC[C@@H](C=S)O[C@H](CN)CF
reaction energy: -54 kJ/mol
barrier: 283 kJ/mol

---

reactant: NC1NCC=CP1
product: NC1[NH2+]CC=C[P-]1
reaction energy: 112 kJ/mol
barrier: 188 kJ/mol

reactant: NC1NCC=CP1
product: N=CP/C=C\CN
reaction energy: 63 kJ/mol
barrier: 237 kJ/mol

---

reactant: C=CC(=O)F.CB1NCC1C
product: C=C[C@@]1(F)OB(C)NC[C@@H]1C
reaction energy: -245 kJ/mol
barrier: 152 kJ/mol

reactant: C=CC(=O)F.CB1NCC1C
product: CB1C(C)CN1CCC(=O)F
reaction energy: -91 kJ/mol
barrier: 196 kJ/mol

reactant: C=CC(=O)F.CB1NCC1C
product: C=C[C@@](O)(F)N1C[C@H](C)B1C
reaction energy: -21 kJ/mol
barrier: 196 kJ/mol